Easiest calculated reactions found for COC(=O)/C=C/C(F)F, by partner (electronic energies, gas phase; reactants and products apart; closed-shell steps only; machine-learned potential, ±0.9 kcal/mol)

formonitrile oxide: COC(=O)[C@H]1ON=C[C@@H]1C(F)F, barrier 9.0 kcal/mol, ΔE -42.3 kcal/mol
performic acid: COC(=O)[C@H]1O[C@@H]1C(F)F.O=CO, barrier 21.4 kcal/mol, ΔE -46.6 kcal/mol
trimethylamine: COC(=O)[C@H](C)[C@H](C(F)F)N(C)C, barrier 61.5 kcal/mol, ΔE -24.2 kcal/mol
hydrogen sulfide: CO/C(O)=C/C(S)C(F)F, barrier 26.9 kcal/mol, ΔE 4.0 kcal/mol
hydrazine: CO/C(O)=C/C(NN)C(F)F, barrier 22.8 kcal/mol, ΔE 0.8 kcal/mol
hydrogen bromide: COC(O)(Br)/C=C/C(F)F, barrier 18.0 kcal/mol, ΔE 6.7 kcal/mol
trimethylphosphine: CC(=O)/C=C/C(F)F.COP(C)C, barrier 107.4 kcal/mol, ΔE 3.6 kcal/mol
ethanol: CCOC(CC(F)F)C(=O)OC, barrier 53.4 kcal/mol, ΔE -18.5 kcal/mol
methyl vinyl ether: COCCC(C=C(F)F)C(=O)OC, barrier 40.1 kcal/mol, ΔE -15.7 kcal/mol
acetic acid: COC(=O)C(CC(F)F)OC(C)=O, barrier 37.6 kcal/mol, ΔE -16.1 kcal/mol